Isomers, calculated energies in kJ/mol (electronic energies, gas phase; best shapes found; ±2 kJ/mol)

isomer,energy
CC(=N)C#CC1C[SiH2]CP1C,0
C[SiH2]C/C(C#CC(C)=N)=P/C,65
CC(N)=C=C1[C@H]2[C@@H]1[SiH2]CP2C,70

isomer,energy
CC(=O)/[NH+]=C\CO,0
C/C(O)=[NH+]/C1CO1,9
CC(=[NH2+])OC1CO1,25
C/C(O)=[NH+]\C1CO1,39
CC(=O)[NH2+]C1CO1,88